Isomers by computed energy, eV (gas phase, no zero-point energy; best shapes found; machine-learned potential, ±0.02 eV)

| isomer | energy |
|---|---|
| CCC(=N)C(O)F | 0.00 |
| C/C=C(/N)C(O)F | 0.20 |
| CC[C@]1(N)O[C@H]1F | 0.68 |

---

| isomer | energy |
|---|---|
| C=C1CCC(F)=C1N | 0.00 |
| CC1=CCC(F)=C1N | 0.05 |
| CC(=C=N)[C@H]1C[C@@H]1F | 1.55 |
| C[C@]12C[C@H]1C(F)=C2N | 1.88 |
| CC1=C(N)[C@]2(F)C[C@H]12 | 1.98 |

---

| isomer | energy |
|---|---|
| C=C1C[C@H]2SCC[C@@H]12 | 0.00 |
| C=C1CC(=S)C1CC | 0.65 |
| C[C@@]12C[C@H]3S[C@@H]1C[C@H]32 | 0.67 |
| C=C1C=CC1CCS | 1.01 |

---

| isomer | energy |
|---|---|
| C#CC(=O)NCO | 0.00 |
| C1=CC2(CO1)NO2 | 1.63 |
| C#C/C(=C/O)NO | 2.34 |
| C=C1OCC12NO2 | 2.56 |
| C#CC1(CO)NO1 | 2.82 |